Partners for CS(=O)(=O)[SiH2]Cl: lowest computed barriers found (electronic energies, gas phase; reactants and products apart; ±0.7 kcal/mol)

| partner | products | barrier (kcal/mol) | reaction energy (kcal/mol) |
|---|---|---|---|
| performic acid | CS(=O)(=O)[SiH2]OC(Cl)OO | 27 | 0 |
| formic acid | CS(=O)(=O)[SiH](Cl)OC=O.[H][H] | 37 | -18 |
| dimethylamine | CN(C)S(C)(=O)(O)[SiH2]Cl | 53 | +49 |
| methylamine | CNS(C)(=O)(O)[SiH2]Cl | 54 | +49 |
| 1-methoxybutadiene | COC/C=C/C[SiH](Cl)S(C)(=O)=O | 43 | -29 |
| 2-methoxybutadiene | C=C[C@@H](C[Si@H](Cl)S(C)(=O)=O)OC | 26 | -29 |
| hydroxylamine | CS(=O)O.NO[SiH2]Cl | -2 | -25 |